[1,5] hydrogen shift: 20 computed examples (gas phase, no zero-point energy; closed-shell steps only; from a machine-learned potential)

barrier, reaction energy in kcal/mol
- CC1=CC(C)C(C)=C1 → CC1=CC(C)=C(C)C1: 31.0 ± 0.3, -1.6 ± 0.3
- CC1=C(C#N)CCC1=S → CC1=C(S)CC=C1C#N: 73.9 ± 0.6, +6.4 ± 0.6
- BC1=CN=CCC1N → B[C@H]1C=NC=C[C@@H]1N: 44.9 ± 0.6, +7.3 ± 0.6
- O=CC1=C(S)CCCS1 → O/C=C1/SCCCC1=S: 5.1 ± 0.6, -1.3 ± 0.6
- C=C(F)/N=N\CN → C/C(F)=N\N=C\N: 28.4 ± 0.6, -36.5 ± 0.5
- C=C/C(=N/O)C(=C)OC → C=C/C(N=O)=C(/C)OC: 29.7 ± 0.6, +9.6 ± 0.6
- C=C=C(CN)NNC → C#C[C-](CN)N[NH2+]C: 59.7 ± 0.6, +58.6 ± 0.6
- O/C(Br)=C(/F)C#CBr → O=C(Br)C(F)=C=CBr: 32.7 ± 0.7, -20.8 ± 0.6
- FC1=CCCCC=N1 → FC1=NCCCC=C1: 31.1 ± 0.6, -6.5 ± 0.6
- CC1=C=N/C(=C(\C)O)CC1S → C=C(O)C1=NC=C(C)C(S)C1: 61.4 ± 0.8, -46.7 ± 0.8
- CC/C(O)=C/C(=C=O)C#N → CCC(=O)/C=C(/C#N)C=O: 36.3 ± 0.7, -4.1 ± 0.7
- C/C(C=C=CN)=C/O → C/C(C=O)=C\C=C/N: 59.9 ± 0.6, -27.3 ± 0.6
- C#C/N=C([O-])/C(N)=[N+](\C)N → C#CN/C([O-])=C(/N)[N+](=C)N: 31.4 ± 0.7, +25.1 ± 0.7
- CC1=CC=C=C1N → CC1=C(N)C=C=C1: 54.9 ± 2.1, -1.5 ± 2.1
- CC(=O)C[C+](C)CO → C=C(CO)CC(C)=[OH+]: 4.1 ± 0.3, -20.0 ± 0.3
- CC1=C(C#N)CCC1=S → C=C1C(=S)CCC1=C=N: 69.4 ± 0.6, +33.7 ± 0.6
- C#C/N=C1/CC=N1 → C=C=NC1=CC=N1: 96.7 ± 0.5, +23.0 ± 0.5
- CC1=CC=C=C1N → CC1=C(N)C#CC1: 60.6 ± 2.1, +20.4 ± 2.1
- CC([SiH3])C#CC(N)=O → CC([SiH3])=C=C=C(N)O: 50.8 ± 0.6, +23.1 ± 0.6
- O=C1NP/C1=C(/S)CF → OC1=C(C(=S)CF)PN1: 13.1 ± 0.6, +11.4 ± 0.6